Calculated relative energies of isomers, kcal/mol (electronic energies, gas phase; best shapes found; machine-learned potential, ±0.6 kcal/mol)

C=C1N=C(C)/C1=N/C < C=C1NC(=C)C1=NC < C=NC1=C(C)NC1=C < C=C1/C(=N\C)C2CN12 < C=NC1=C(C)N=C1C
0.0, 4.5, 8.3, 21.2, 28.9

CCN(C=O)SC < CSNCCC=O < CSN1CCC1O
0.0, 14.9, 24.8

CS(=O)CCBr < C[S+](O)[CH-]CBr < [CH2-][S+](O)CCBr
0.0, 24.0, 27.7

CC1=C=C(F)CC(C)=C1C < C=C1CC(F)=C=C(C)C1C < C=C(C)/C(C)=C(/C)C#CF < C=C(C#CF)C(C)=C(C)C
0.0, 2.9, 14.5, 15.7